Isomers by computed energy, kcal/mol (gas phase, electronic energies; best shapes found)

C=COC(C)=O  0.0
CC(=O)CC=O  1.7 ± 0.3
C=COC(=C)O  26.1 ± 0.2

---

CCC[C@H]1CS[C@]1(Cl)CF  0.0
CCC[C@]1(C)S[C@]1(Cl)CF  1.8 ± 0.7
C=C(CCC)C(S)(Cl)CF  7.5 ± 0.7
C=C(CCC)[C-](CF)[SH+]Cl  34.4 ± 0.7